Computed reactions, easiest found (electronic energies, gas phase; relative to the pair in contact; products in contact)

Reactions of COC(=O)/C=C/c1ccc(OC)cc1.[F-]
→ CO/C([O-])=C/C(F)c1ccc(OC)cc1: Ea = 6.5 ± 1.1 kcal/mol, ΔE 0.8 ± 1.1 kcal/mol  (addition)
→ COC(=O)/C=C/C1=CC(F)C(=O)C=C1.[CH3-]: Ea = 59.8 ± 2.3 kcal/mol, ΔE 54.0 ± 2.3 kcal/mol

* * *

Reactions of COC(=O)/C=C/c1ccc(Cl)cc1.[Cl-]
→ CCl.O=C([O-])/C=C/c1ccc(Cl)cc1: Ea = 20.0 ± 1.0 kcal/mol, ΔE 4.5 ± 1.0 kcal/mol  (substitution at carbon)
→ CO[C-]=O.Cl/C=C\c1ccc(Cl)cc1: Ea = 75.1 ± 1.0 kcal/mol, ΔE 60.7 ± 1.0 kcal/mol  (substitution at carbon)